Computed reactions and their energies (gas phase, electronic energies; reactants and products apart; closed-shell steps only; from a machine-learned potential)

reactant: C=C[C@@H](C)[C@]1(S)CS1
product: C=CC(C)C(=S)CS
reaction energy: -2.0 ± 0.6 kcal/mol

reactant: C=C[C@@H](C)[C@]1(S)CS1
product: C/C=C/C.S=C1CS1
reaction energy: +21.4 ± 0.6 kcal/mol

reactant: C=C[C@@H](C)[C@]1(S)CS1
product: C=C/C(C)=C(\S)CS
reaction energy: -3.0 ± 0.6 kcal/mol

reactant: C=C[C@@H](C)[C@]1(S)CS1
product: C/C=C/CCC(=S)S
reaction energy: -7.9 ± 0.6 kcal/mol

reactant: C=C[C@@H](C)[C@]1(S)CS1
product: C/C=C/C.SC1=CS1
reaction energy: +53.4 ± 0.6 kcal/mol

reactant: C=CC(=N)CF.NC(F)(Cl)CO
product: C=C[C@@](N)(CF)OC[C@@](N)(F)Cl
reaction energy: -9.6 ± 0.9 kcal/mol

reactant: C=CC(=N)CF.NC(F)(Cl)CO
product: C[C@@H](OC[C@](N)(F)Cl)C(=N)CF
reaction energy: -14.9 ± 0.8 kcal/mol

reactant: C/C=C(\S)C1=NOC1
product: C=C(N=O)/C(S)=C/C
reaction energy: +8.2 ± 0.6 kcal/mol

reactant: C=NC(C)N(C)C#CC
product: C/C=N/CC(C)=C=NC
reaction energy: -18.5 ± 0.6 kcal/mol

reactant: C=NC(C)N(C)C#CC
product: C[C@@H]1N(C)[C][C@@]2(C)CN12
reaction energy: -2.0 ± 0.6 kcal/mol

reactant: C=NC(C)N(C)C#CC
product: C/C=N\C.C=NC#CC
reaction energy: +18.4 ± 0.6 kcal/mol

reactant: C=NC(C)N(C)C#CC
product: C=CN=C.CC=C=NC
reaction energy: +9.0 ± 0.6 kcal/mol

reactant: C=NC(C)N(C)C#CC
product: CC1=C2N(C)C(C)N2C1
reaction energy: +20.8 ± 0.6 kcal/mol

reactant: C=NC(C)N(C)C#CC
product: C=C1[C]N(C)C(C)NC1
reaction energy: -4.5 ± 0.6 kcal/mol

reactant: CC(Cl)=C=CO
product: CC#CC=O.Cl
reaction energy: +8.5 ± 0.4 kcal/mol

reactant: CC(Cl)=C=CO
product: C/C(Cl)=C/C=O
reaction energy: -25.0 ± 0.4 kcal/mol

reactant: CC(Cl)=C=CO
product: C/C(Cl)=C\C=O
reaction energy: -24.3 ± 0.4 kcal/mol

reactant: CC(Cl)=C=CO
product: C=C=C=CO.Cl
reaction energy: +24.7 ± 0.4 kcal/mol

reactant: CC(Cl)=C=CO
product: C=C(Cl)/C=C/O
reaction energy: -16.2 ± 0.4 kcal/mol

reactant: CC(Cl)=C=CO
product: C#CC(C)(O)Cl
reaction energy: +0.8 ± 0.4 kcal/mol

reactant: CC(Cl)=C=CO
product: C=C(Cl)C#CO.[H][H]
reaction energy: +45.2 ± 0.4 kcal/mol

reactant: CON(C=O)C(C)C
product: C=O.CC(C)/N=C/O
reaction energy: -13.6 ± 0.6 kcal/mol